Isomers by computed energy, kcal/mol (gas phase, no zero-point energy; best shapes found; ±0.6 kcal/mol)

| isomer | energy |
|---|---|
| NC(=O)C1CC=NC1 | 0 |
| CC1=NC=CC(N)O1 | 16 |
| N=C[C@H]1C=N[C@@H](O)C1 | 24 |
| N[C@H]1O[C@H]2C[C@@H]1C=N2 | 26 |

| isomer | energy |
|---|---|
| C=NC(=N)C(Cl)CC=O | 0 |
| C=NC1=NOCCC1Cl | 28 |
| CN=C=NOC/C=C/Cl | 57 |
| C=C[C@H](Cl)[C@@H](N=C)N=O | 59 |